Easiest computed reactions found for CC/C=C/O, by partner (gas phase, electronic energies; relative to separate molecules; from a machine-learned potential, ±1.8 kJ/mol)

- methanethiol → CCCC(O)SC (barrier 169 kJ/mol, reaction energy -97 kJ/mol)
- 1,3-butadiene → C=C[C@@H](C)[C@@H](C=O)CC (barrier 115 kJ/mol, reaction energy -118 kJ/mol)
- isoprene → C=C(C)CCC(C=O)CC (barrier 127 kJ/mol, reaction energy -118 kJ/mol)
- imidazole → CC[C@@H](C=O)[C@H]1CNC=N1 (barrier 150 kJ/mol, reaction energy -46 kJ/mol)
- hydrogen fluoride → CCCC(O)F (barrier 158 kJ/mol, reaction energy -84 kJ/mol)